Calculated start, saddle point and product (gas phase, no zero-point energy; ±0.7 kcal/mol)

CS[C@@]1([C@H](C)O)N[C@H](N)O1 → CSC(=O)C(C)O.N=CN (retro-[2+2] cycloaddition)

Reactant (Å):
C 0.5 -1.2 -2.6
S 1.5 -0.8 -1.2
C 0.3 -0.2 -0.0
C -0.4 1.1 -0.4
C 0.6 2.3 -0.5
O -1.4 1.5 0.5
N -0.7 -1.3 0.3
C -0.0 -1.3 1.6
N -0.9 -1.2 2.7
O 0.8 -0.1 1.3
H 0.1 -0.3 -3.1
H 1.1 -1.8 -3.2
H -0.4 -1.7 -2.2
H -0.9 1.0 -1.4
H 0.1 3.2 -0.7
H 1.2 2.3 0.4
H 1.3 2.1 -1.4
H -0.9 1.7 1.3
H -1.6 -0.9 0.4
H 0.6 -2.2 1.8
H -1.4 -0.3 2.7
H -0.4 -1.3 3.6

Transition state (Å), 17 kcal/mol above it:
C 0.6 -1.2 -2.3
S 1.6 -0.7 -0.9
C 0.3 0.1 0.2
C -0.4 1.3 -0.5
C 0.6 2.3 -0.9
O -1.3 1.8 0.5
N -0.8 -1.0 0.5
C -0.2 -1.5 1.6
N -0.9 -1.7 2.7
O 0.8 0.3 1.4
H 0.3 -0.3 -2.9
H 1.2 -1.9 -2.9
H -0.3 -1.7 -2.0
H -1.0 1.0 -1.3
H 0.1 3.2 -1.2
H 1.2 2.6 -0.0
H 1.2 2.0 -1.7
H -0.8 1.8 1.3
H -1.6 -0.5 0.7
H 0.8 -1.9 1.5
H -1.7 -1.3 2.9
H -0.4 -2.2 3.5

Product (Å), at -15 kcal/mol:
C 1.0 -0.8 -2.0
S 2.0 -0.6 -0.5
C 1.1 0.5 0.5
C -0.1 1.2 0.0
C 0.3 2.4 -0.7
O -0.9 1.5 1.1
N -1.7 -1.9 -0.2
C -1.0 -2.1 0.9
N -1.0 -1.5 2.1
O 1.5 0.7 1.6
H 0.8 0.1 -2.5
H 1.5 -1.5 -2.6
H 0.0 -1.3 -1.7
H -0.7 0.5 -0.6
H -0.6 3.0 -1.1
H 0.9 3.1 -0.1
H 0.9 2.2 -1.6
H -0.3 1.7 1.8
H -2.3 -1.1 0.0
H -0.3 -3.0 0.9
H -1.4 -0.5 2.1
H -0.2 -1.6 2.7

Changing bonds at start, saddle and product (Å; atoms numbered as listed): C3–N7 1.46, 1.52, 3.74; C8–O10 1.47, 2.08, 3.86


CCN(SC)C(Br)C#N → C=S.CCNC(Br)C#N

Reactant (Å):
C -1.3 -0.7 1.9
C -0.8 0.5 1.1
N -0.1 0.1 -0.1
S 1.3 -0.8 -0.1
C 2.5 0.5 -0.4
C -0.9 0.0 -1.3
Br -1.9 -1.8 -1.5
C -0.2 0.2 -2.5
N 0.4 0.4 -3.5
H -1.7 -0.4 2.9
H -0.5 -1.4 2.1
H -2.1 -1.2 1.4
H -1.6 1.2 0.9
H -0.0 1.0 1.7
H 2.5 1.3 0.3
H 3.5 -0.0 -0.4
H 2.4 0.9 -1.4
H -1.8 0.7 -1.2

Transition state (Å), 62 kcal/mol above it:
C -1.3 -0.8 1.8
C -0.6 0.4 1.2
N -0.0 0.2 -0.2
S 1.5 -1.1 -0.2
C 2.5 0.3 -0.4
C -0.9 0.2 -1.3
Br -1.9 -1.5 -1.5
C -0.1 0.3 -2.5
N 0.4 0.5 -3.5
H -1.5 -0.5 2.9
H -0.6 -1.6 1.8
H -2.2 -1.1 1.3
H -1.3 1.3 1.1
H 0.2 0.8 1.8
H 1.0 0.8 -0.3
H 3.1 0.5 0.4
H 2.9 0.4 -1.4
H -1.6 0.9 -1.2

Product (Å), at 11 kcal/mol:
C -0.9 -0.6 2.2
C -1.0 0.8 1.6
N -0.2 0.9 0.4
S 1.6 -1.9 -0.8
C 2.6 -1.4 -2.0
C -0.8 1.0 -0.8
Br -2.0 -0.6 -1.4
C 0.1 1.3 -1.9
N 0.8 1.5 -2.8
H -1.5 -0.7 3.1
H 0.1 -0.9 2.5
H -1.3 -1.4 1.5
H -2.0 1.0 1.3
H -0.7 1.5 2.3
H 0.6 0.2 0.3
H 2.8 -0.3 -2.1
H 2.9 -2.0 -2.8
H -1.6 1.8 -0.8

Changing bonds at start, saddle and product (Å; atoms numbered as listed): N3–S4 1.70, 1.93, 3.50; C5–H15 1.09, 1.60, 3.41; N3–H15 2.88, 1.21, 1.01